Isomers, calculated energies in kcal/mol (electronic energies, gas phase; best shapes found; machine-learned potential, ±0.6 kcal/mol)

isomer,energy
C=COBCC,0
CCBCC=O,22
CCBC1CO1,47

isomer,energy
CB1CC(O)O1,0
CC1(O)CBO1,8
CBCC(=O)O,12

isomer,energy
N#CBCc1ccc(Cl)cc1,0
N#CB1C[C@@]12C=C[C@H](Cl)C=C2,46
N#CB1CC12C=CC(Cl)=CC2,48

isomer,energy
C/C(=N/O)c1ccc(C)cc1,0
Cc1ccc(C(C)N=O)cc1,17
CC1=C[C@H]2ON=C(C)[C@H]2C=C1,20